Calculated reaction path (gas phase, electronic energies; ±2 kcal/mol)

C/C=C(/PON)C(C)CN → C/C=C(/[PH-])C(C)CN.[NH2+]=O (dissociation)

Start (Å)
C -2.40 1.86 -0.02
C -1.01 1.82 0.52
C -0.20 0.75 0.58
P 1.39 0.91 1.45
O 2.42 0.59 0.17
N 3.66 -0.02 0.56
C -0.57 -0.61 0.02
C 0.10 -1.77 0.74
C -0.26 -0.62 -1.49
N -0.66 -1.81 -2.22
H -2.75 0.89 -0.38
H -3.10 2.21 0.74
H -2.46 2.56 -0.85
H -0.63 2.77 0.89
H 1.40 2.33 1.44
H 4.25 0.75 0.87
H 3.46 -0.56 1.40
H -1.65 -0.74 0.13
H -0.29 -2.72 0.37
H -0.09 -1.74 1.82
H 1.18 -1.77 0.58
H -0.75 0.24 -1.95
H 0.82 -0.48 -1.62
H -0.14 -2.62 -1.91
H -1.64 -2.01 -2.08

Saddle point (Å), 47.7 kcal/mol above the start
C -2.49 1.89 0.07
C -1.15 1.86 0.72
C -0.31 0.80 0.84
P 1.29 0.97 1.61
O 3.06 0.32 -1.01
N 4.09 -0.16 -0.43
C -0.68 -0.56 0.27
C -0.02 -1.73 1.00
C -0.33 -0.57 -1.24
N -0.72 -1.76 -1.98
H -2.80 0.92 -0.32
H -3.25 2.23 0.78
H -2.50 2.60 -0.76
H -0.82 2.81 1.13
H 1.16 2.36 1.87
H 4.95 0.37 -0.49
H 3.94 -0.72 0.39
H -1.76 -0.68 0.36
H -0.41 -2.67 0.62
H -0.22 -1.68 2.07
H 1.06 -1.72 0.85
H -0.81 0.29 -1.71
H 0.74 -0.43 -1.34
H -0.21 -2.57 -1.66
H -1.71 -1.96 -1.85

Product (Å), 44.3 kcal/mol from the start
C -2.53 2.05 0.55
C -1.12 1.98 1.04
C -0.25 0.95 0.89
P 1.43 1.09 1.47
O 2.74 -1.97 -1.25
N 3.49 -1.17 -0.59
C -0.60 -0.33 0.15
C -0.02 -1.57 0.81
C -0.15 -0.17 -1.32
N -0.32 -1.32 -2.19
H -2.85 1.16 0.01
H -3.22 2.21 1.39
H -2.65 2.91 -0.11
H -0.77 2.86 1.57
H 1.32 2.41 1.98
H 4.48 -1.33 -0.58
H 3.07 -0.48 0.03
H -1.68 -0.43 0.15
H -0.38 -2.47 0.30
H -0.33 -1.64 1.85
H 1.07 -1.59 0.77
H -0.69 0.68 -1.74
H 0.91 0.10 -1.34
H 0.37 -2.02 -1.96
H -1.24 -1.72 -2.09

Bond lengths, start to saddle to product (Å; atoms in order): P4–O5 1.66, 3.23, 4.29